Lowest calculated barriers found (gas phase, electronic energies; closed-shell steps only)

reactant: C[C@]12CCC[C@H](C1)[C@@H]2O
product: CC1(C=O)CCCCC1
reaction energy: -18.0 ± 0.4 kcal/mol
barrier: 76.7 ± 0.4 kcal/mol

reactant: C[C@]12CCC[C@H](C1)[C@@H]2O
product: C=C[C@@]1(C)C[C@@H](C)[C@@H]1O
reaction energy: 13.8 ± 0.4 kcal/mol
barrier: 91.8 ± 2.0 kcal/mol

reactant: C[C@]12CCC[C@H](C1)[C@@H]2O
product: C=C1CCC[C@H](C)[C@@H]1O
reaction energy: -9.2 ± 0.4 kcal/mol
barrier: 92.0 ± 0.4 kcal/mol